Computed reactions and their energies (electronic energies, gas phase; relative to separate molecules; products apart, ions in contact; closed-shell steps only; ±0.03 eV)

reaction, reaction energy (eV)
O=C=NCC1CC1.c1cc[nH]c1>>O=C1[C@@H]2C=C[C@@H](N2)N1CC1CC1  +0.49
O=C=NCC1CC1.c1cc[nH]c1>>O=C(/N=C\C1CC1)C1CC=CN1  +0.34
O=C=NCC1CC1.c1cc[nH]c1>>O/C(=N/CC1CC1)n1cccc1  +0.01
O=C=NCC1CC1.c1cc[nH]c1>>O=C=NC[C@@H]1C[C@@H]1[C@H]1CC=CN1  -0.01
C#[N+][O-].N#CCCN=C=O>>O=C=NCCc1ncno1  -2.39
C#[N+][O-].N#CCCN=C=O>>N#CCC/N=c1/ocno1  -1.16
CC(C)(C)C1C=C[NH+]=C1>>C.CC(C)=C1C=C[NH+]=C1  +0.03
CC(C)(C)C1C=C[NH+]=C1>>C1=CCN=C1.C[C+](C)C  +2.12
O=C=NCCl.c1ccoc1>>ClC/N=C1/O[C@@H]2C=C[C@H]1O2  +0.79
O=C=NCCl.c1ccoc1>>O=C1[C@@H]2C=C[C@@H](O2)N1CCl  +0.06
O=C=NCCl.c1ccoc1>>O=C(/N=C\Cl)C1C=COC1  +0.13
O=C=NCCl.c1ccoc1>>C=NC(=O)[C@@H]1C=CO[C@H]1Cl  +0.21
O=C=NCCl.c1ccoc1>>O=C=NC[C@@H]1OC=C[C@H]1Cl  -0.52
O=C=NCCl.c1ccoc1>>O=C=N[C@@H](Cl)[C@@H]1C=CCO1  -0.34
O=C=NCCl.c1ccoc1>>O/C(=N/CCl)c1ccco1  -0.36
CC1COCP1C>>C=P1(C)OCC1C  +0.49
CC1COCP1C>>C=O.C=P(C)=CC  +2.67
CC1COCP1C>>C/C=C\OCPC  +0.90
CC1COCP1C>>C=C(C)P(C)CO  +0.41
C[C@@]1(F)C=C(N)[C@@]1(C)S>>C/C(S)=C(N)\C=C(/C)F  -0.15
C[C@@]1(F)C=C(N)[C@@]1(C)S>>CC1=C[C@](N)(F)[C@@]1(C)S  -0.01
C[C@@]1(F)C=C(N)[C@@]1(C)S>>C=C1C(N)=CC1(C)F.S  +1.02
C[C@@]1(F)C=C(N)[C@@]1(C)S>>CC(=S)/C(N)=C\C(C)F  -0.08
C[C@@]1(F)C=C(N)[C@@]1(C)S>>CC(=S)C(C)(F)/C=C/N  -0.10